Computed reactant, transition state and product (gas phase, electronic energies; from a machine-learned potential, ±0.7 kcal/mol)

C=NCC(C)(ON)C(N)=O → C=NCC(C)(ON)C(=N)O ([1,3] hydrogen shift)

21
reactant, positions in Å
C 0.348 -1.540 2.277
N 0.197 -0.353 1.856
C -0.857 -0.145 0.876
C -0.257 0.209 -0.486
C -1.344 0.673 -1.441
O 0.773 1.192 -0.366
N 0.299 2.296 0.418
C 0.410 -1.050 -1.049
N 1.717 -0.940 -1.358
O -0.239 -2.068 -1.210
H -0.277 -2.371 1.941
H 1.133 -1.747 2.996
H -1.487 -1.029 0.739
H -1.469 0.692 1.206
H -2.104 -0.097 -1.543
H -0.915 0.876 -2.421
H -1.792 1.584 -1.052
H 0.707 2.128 1.335
H 0.796 3.081 0.014
H 2.219 -0.109 -1.105
H 2.199 -1.757 -1.685

21
transition state, 47 kcal/mol above the reactant
C 0.412 -1.523 2.271
N 0.213 -0.336 1.870
C -0.824 -0.159 0.871
C -0.213 0.263 -0.471
C -1.308 0.679 -1.442
O 0.763 1.288 -0.316
N 0.209 2.357 0.463
C 0.557 -0.896 -1.034
N 1.810 -0.975 -1.360
O 0.007 -2.038 -1.276
H -0.161 -2.377 1.903
H 1.186 -1.706 3.008
H -1.410 -1.068 0.699
H -1.484 0.642 1.198
H -2.033 -0.124 -1.562
H -0.876 0.912 -2.413
H -1.803 1.564 -1.047
H 0.627 2.223 1.381
H 0.644 3.176 0.056
H 2.463 -0.218 -1.236
H 1.277 -2.161 -1.619

21
product, +13 kcal/mol relative to the reactant
C 0.522 -1.460 2.300
N 0.291 -0.295 1.855
C -0.749 -0.177 0.850
C -0.158 0.256 -0.498
C -1.271 0.655 -1.454
O 0.778 1.316 -0.340
N 0.200 2.358 0.456
C 0.668 -0.876 -1.076
N 1.910 -0.908 -1.300
O -0.106 -1.952 -1.354
H -0.027 -2.343 1.965
H 1.298 -1.594 3.044
H -1.299 -1.112 0.698
H -1.442 0.598 1.169
H -1.982 -0.157 -1.580
H -0.851 0.908 -2.426
H -1.782 1.526 -1.049
H 0.631 2.226 1.369
H 0.606 3.194 0.055
H 2.324 -0.025 -1.020
H 0.494 -2.613 -1.720

Bond lengths, start to saddle to product (Å; atoms in order): N9–H21 1.00, 1.33, 2.26; O10–H21 2.50, 1.32, 0.96


C=C(C)CCC(Cl)B(O)O → C=C(C)C.C=C(Cl)B(O)O

22
reactant, positions in Å
C -1.058 1.033 -0.648
C -0.202 -0.158 -1.087
C -0.162 -1.292 -0.068
Cl -1.802 -1.992 0.144
C -0.606 1.632 0.654
C 0.742 2.289 0.666
C -1.364 1.554 1.752
B 0.915 -2.393 -0.426
O 0.557 -3.691 -0.590
O 2.194 -1.920 -0.543
H -2.098 0.718 -0.562
H -1.011 1.792 -1.434
H 0.827 0.164 -1.257
H -0.578 -0.541 -2.038
H 0.087 -0.868 0.908
H 0.971 2.703 1.647
H 0.784 3.095 -0.069
H 1.530 1.580 0.405
H -2.329 1.067 1.730
H -1.035 1.977 2.691
H 1.273 -4.291 -0.800
H 2.860 -2.576 -0.746

22
transition state, 47 kcal/mol above the reactant
C -1.144 1.197 -0.772
C -0.391 -0.216 -1.467
C -0.482 -1.405 -0.681
Cl -2.075 -2.096 -0.562
C -0.448 1.513 0.426
C 0.809 2.315 0.370
C -0.646 0.562 1.503
B 0.703 -2.144 -0.053
O 0.507 -3.361 0.542
O 1.931 -1.520 -0.141
H -2.163 0.844 -0.631
H -1.072 1.935 -1.566
H 0.640 0.063 -1.672
H -0.985 -0.254 -2.375
H -0.332 -0.435 1.030
H 1.008 2.807 1.322
H 0.770 3.071 -0.413
H 1.663 1.658 0.161
H -1.692 0.382 1.747
H -0.055 0.743 2.397
H 1.293 -3.760 0.912
H 2.655 -2.011 0.247

22
product, +17 kcal/mol relative to the reactant
C -1.812 1.909 -0.227
C 0.187 -0.634 -2.063
C 0.010 -1.582 -1.142
Cl -1.592 -2.191 -0.843
C -0.821 1.505 0.569
C 0.577 2.029 0.432
C -1.033 0.490 1.651
B 1.181 -2.172 -0.289
O 0.902 -3.149 0.613
O 2.420 -1.640 -0.511
H -2.812 1.513 -0.121
H -1.642 2.643 -1.004
H 1.186 -0.259 -2.237
H -0.633 -0.223 -2.634
H -0.398 -0.383 1.488
H 0.901 2.510 1.357
H 0.655 2.751 -0.379
H 1.273 1.210 0.236
H -2.067 0.152 1.684
H -0.765 0.904 2.625
H 1.651 -3.476 1.113
H 3.127 -2.021 0.011

Changing bonds at start, saddle and product (Å; atoms numbered as listed): C1–C2 1.53, 1.74, 3.72; C3–H15 1.09, 1.97, 2.92; C7–H15 2.95, 1.15, 1.09